Calculated reaction energies (electronic energies, gas phase; products apart; machine-learned potential)

**O=C=C1CCC1CO**

| product | reaction energy (kcal/mol) |
|---|---|
| OC1=C2CCC2CO1 | +4.1 ± 0.3 |
| C=O.O=CC1=CCC1 | +19.0 ± 0.3 |
| OC#CCC/C=C/O | +21.1 ± 0.3 |
| C=C1CCC1=C=O.O | +9.8 ± 0.3 |
| O=CC1=C(CO)CC1 | -4.2 ± 0.3 |
| O=CC1=CCC1CO | -3.9 ± 0.3 |
| C=O.O=C=C1CCC1 | +22.0 ± 0.3 |


**C[C@H]1NC[C@@H](O)O1**

| product | reaction energy (kcal/mol) |
|---|---|
| CC(O)NCC=O | +6.9 ± 0.5 |
| C/C=N\CC(O)O | +8.9 ± 0.5 |
| C=CNCC(O)O | +10.3 ± 0.5 |
| CC1NC=CO1.O | +21.4 ± 0.5 |
| [CH2-][C@H]1[NH2+]C[C@@H](O)O1 | +67.0 ± 0.5 |
| CC(O)N/C=C/O | +17.1 ± 0.5 |
| CNC(C)OC=O | -3.6 ± 0.5 |


**O=C(Br)C(=S)C1=CC1**

| product | reaction energy (kcal/mol) |
|---|---|
| O=C(Br)C(S)=C1C=C1 | -5.8 ± 0.6 |


**CC(=S)OC(=S)C(C)CO**

| product | reaction energy (kcal/mol) |
|---|---|
| CC(=O)SC(=S)C(C)CO | -10.2 ± 0.7 |
| CC(=C=S)CO.CC(=O)S | +15.1 ± 0.7 |
| C=C=S.CC(CO)C(=O)S | +15.9 ± 0.7 |
| C/C=C(/S)OC(C)=S.C=O | +23.7 ± 0.7 |
| CC(=S)O[C@]1(S)OC[C@@H]1C | +8.2 ± 0.7 |